Calculated reactions, lowest barriers found (gas phase, no zero-point energy; reactants and products apart; machine-learned potential, ±3 kJ/mol)

{"reactant": "C=COCN=C.O=C1C(F)=C1S", "reactions_kj_mol": [{"product": "C=CO/C=N\\C[C@]1(F)C(=O)[C@H]1S", "barrier": 138, "reaction_energy": -114, "type": "addition"}, {"product": "C=NCOCCC1(F)C(=O)C1=S", "barrier": 155, "reaction_energy": -43, "type": "addition"}]}


{"reactant": "O=CC(Cl)NO.ON1CN(O)P1", "reactions_kj_mol": [{"product": "ONC(Cl)COP1N(O)CN1O", "barrier": 83, "reaction_energy": -165, "type": "addition"}]}


{"reactant": "C[Si@](N)(C=O)[C@H](S)CN", "reactions_kj_mol": [{"product": "C[Si@@]1(N)[C@H](S)CN[C@H]1O", "barrier": 145, "reaction_energy": -27}, {"product": "C[C@H](O)[Si@@]1(N)S[C@@H]1CN", "barrier": 192, "reaction_energy": -25}, {"product": "C=O.C[Si@]1(N)S[C@@H]1CN", "barrier": 230, "reaction_energy": 34, "type": "loss of formaldehyde"}, {"product": "C[C@@H](CN)[Si@@](N)(S)C=O", "barrier": 280, "reaction_energy": -64}, {"product": "CN.C[Si](N)(C=O)C=S", "barrier": 314, "reaction_energy": 123, "type": "loss of methylamine"}, {"product": "C.N=[Si](C=O)C(S)CN", "barrier": 355, "reaction_energy": 219, "type": "loss of methane"}]}